Computed barriers for different R in [R]C=CC=C with hydrogen sulfide (addition) (gas phase, electronic energies; relative to separate molecules; lowest routes found)

R = carboxymethyl: C=C/C=C/CC(=O)O.S → C=CC(S)CCC(=O)O

| R | barrier (kcal/mol) | reaction energy (kcal/mol) |
|---|---|---|
| isopropenyl | 48.4 ± 0.6 | -12.1 ± 0.6 |
| H | 43.0 ± 2.0 | -18.8 ± 0.3 |
| silyl | 43.5 ± 0.5 | -15.6 ± 0.4 |
| carboxymethyl | 44.0 ± 2.1 | -17.7 ± 0.6 |
| dihydroxyboryl | 46.0 ± 2.1 | -14.6 ± 0.6 |
| methyl | 44.9 ± 2.1 | -16.3 ± 0.4 |